Calculated reactions (gas phase, no zero-point energy; relative to separate molecules; ±0.6 kcal/mol)

# CNC.FC(F)C1CO1
- CN(C)C(CO)C(F)F: Ea = 44.4 kcal/mol